[1,3] hydrogen shift, calculated (gas phase, no zero-point energy; closed-shell steps only; ±0.6 kcal/mol)

reaction energy, barrier in kcal/mol
C=C(Cl)C(C)C(=O)CC>>C=C(Cl)/C(C)=C(/O)CC  9.7  69.2
COS(=O)(=O)OCS(C)=O>>[CH2-][S+](O)COS(=O)(=O)OC  32.4  57.1
CNc1cc(S)[nH]n1>>CNC1=N[NH2+]C([S-])=C1  19.8  49.9
NC1=C2CN(P[C@@H]2N)[C@@H]1N>>NC1=C2CN([P-][C@@H]2[NH3+])[C@@H]1N  39.8  46.1
C/C(=[NH+]\[BH2-]O)C(N)=O>>C/C(=[NH+]\[BH2-]O)C(=N)O  11.5  47.9
C=C1CC(=O)C=NN1>>CC1=NN=CC(=O)C1  3.6  66.6
C=C(C)CC#CCC(=C)O>>C=C(C)CC#CCC(C)=O  -11.2  60.0
CCC(P)SC(C)=O>>C=C(O)SC(P)CC  20.8  71.6
C=C(O)NO[C@@H](C)[C@@H](C)N>>C/C(O)=N/O[C@@H](C)[C@@H](C)N  -19.9  56.6
CSN(N)COC#N>>CSN([NH3+])[CH-]OC#N  69.1  70.9
COS(=O)(=O)OCC(N)=O>>COS(=O)(=O)OCC(=N)O  11.7  50.4
C=C(NC=S)C1(C)CN1>>C=C(/N=C/S)C1(C)CN1  10.6  41.9
CC(O)(Cl)N(N)C(N)=O>>CC(O)(Cl)N(N)C(=N)O  22.7  54.4
CC(=O)C(N)C1(F)CC1>>C/C(O)=C(\N)C1(F)CC1  9.3  66.8
OC1CNC/C1=N/CCl>>OC1CNC=C1NCCl  -3.4  78.1